Easiest reactions found, calculated (electronic energies, gas phase; reactants and products apart; from a machine-learned potential)

reaction, barrier, reaction energy (kJ/mol)
C/C(F)=C/O.SSc1nc[nH]n1 -> C=C(F)CO.SSc1ncn[nH]1 | 214 ± 4 | 19 ± 4
CCO.N#CC#N -> CCOC(=N)C#N | 205 ± 2 | -80 ± 2
CCO.N#CC#N -> C#N.CCOC#N | 323 ± 2 | 23 ± 2
CCO.N#CC#N -> N#CC(=N)CCO | 384 ± 2 | -77 ± 2
CCO.N#CC#N -> CCON=C=C=N | 410 ± 2 | 254 ± 2
O=CC1CC=C1N=O -> C=C/C(=C/C=O)N=O | 139 ± 3 | -25 ± 2
O=CC1CC=C1N=O -> O[C@@H]1ON=C2C=C[C@@H]21 | 181 ± 3 | -18 ± 2
O=CC1CC=C1N=O -> C1[C@@H]2O[C@H]3ON=C2[C@@H]13 | 190 ± 2 | 139 ± 2
O=CC1CC=C1N=O -> O=NC1=CCC1.[C-]#[O+] | 193 ± 2 | 13 ± 9
C=N[C@@]1(CBr)C[C@@H]1N -> C=N[C@@]1(Br)CC[C@@H]1N | 204 ± 2 | -34 ± 2
C=N[C@@]1(CBr)C[C@@H]1N -> C=C(N)/C(CBr)=N\C | 225 ± 2 | -46 ± 2
C=N[C@@]1(CBr)C[C@@H]1N -> C=NC(C)(C=N)CBr | 268 ± 9 | -39 ± 2
N#CCCl.O=[O+][O-] -> ClCC1=NOOO1 | 76 ± 3 | -85 ± 2
N#CCCl.O=[O+][O-] -> N#CC(Cl)OOO | 113 ± 9 | -168 ± 3
C/C=C(\O)C(C)(C)OC -> C=O.CCC(O)=C(C)C | 216 ± 2 | 62 ± 2
C/C=C(\O)C(C)(C)OC -> C=C(C)/C(O)=C/C.CO | 290 ± 2 | 75 ± 2
C/C=C(\O)C(C)(C)OC -> COC(C)C(O)=C(C)C | 295 ± 2 | 5 ± 2
C/C=C(\O)C(C)(C)OC -> CC(=O)C(C)(O)C(C)C | 340 ± 2 | -94 ± 2
C/C=C(\O)C(C)(C)OC -> C=CC(O)=C(C)C.CO | 367 ± 2 | 83 ± 2
C/C=C(\O)C(C)(C)OC -> CC=C=O.COC(C)C | 433 ± 2 | 92 ± 2
C/C=C(\O)C(C)(C)OC -> CC#CC(C)(C)OC.O | 467 ± 2 | 124 ± 2